Calculated reactions (electronic energies, gas phase; relative to separate molecules; closed-shell steps only; machine-learned potential, ±0.02 eV)

N#CC1=CCCCC1

| product | barrier (eV) |
|---|---|
| C=C.C=CC(=C)C#N | 2.93 |
| C=CCC(C#N)C=C | 3.90 |
| N=C=C1CC[C@@H]2C[C@H]12 | 4.74 |
| N=C1C2=C1CCCC2 | 4.87 |

C=C[C@@H](C)C[C@@H](F)Cl

| product | barrier (eV) |
|---|---|
| C=CC(C)/C=C/F.Cl | 2.64 |
| C=CC(C)/C=C/Cl.F | 2.92 |
| C=C[C@@H](C)[C@@H](F)CCl | 3.54 |
| C[C@H]1C[C@@](F)(Cl)[C@H]1C | 4.21 |

CCCCBN.C[C@@H]1O[C@@H]1CO

| product | barrier (eV) |
|---|---|
| CCCC1[NH2+][BH-]1OC(CC)CO | 2.24 |

OC/C(O)=C(O)/C=C/C=S

| product | barrier (eV) |
|---|---|
| O=C(CO)/C(O)=C\CC=S | 1.29 |
| C=C(O)C(=O)/C=C/C=S.O | 1.76 |